Calculated reactions, lowest barriers found (gas phase, electronic energies; reactants and products apart; closed-shell steps only; from a machine-learned potential)

Reactant: CSC(C)[O+](N)[BH-]1C(C)C1O
Product: CCC(O)[BH-]1N[O+]1C(C)SC
Barrier: 33.5 ± 0.8 kcal/mol
Reaction energy: -34.1 ± 0.8 kcal/mol


Reactant: C=CC[C@@H](O)O[C@](C)(F)S
Product: C=CCC(O)O.CC(F)=S
Barrier: 40.3 ± 0.7 kcal/mol
Reaction energy: 12.1 ± 0.7 kcal/mol

Reactant: C=CC[C@@H](O)O[C@](C)(F)S
Product: C=CCC=O.CC(O)(F)S
Barrier: 50.9 ± 0.7 kcal/mol
Reaction energy: 11.6 ± 0.7 kcal/mol


Reactant: C=C/C=C(/C)O.CC(C)=NSN
Product: C=C(C)N(CC/C=C(/C)O)SN
Barrier: 48.0 ± 0.8 kcal/mol
Reaction energy: -8.9 ± 0.8 kcal/mol


Reactant: CO[C@@](C)(C(C)C)[C@@H](O)F
Product: COC(C)(C=O)C(C)C.F
Barrier: 49.3 ± 0.7 kcal/mol
Reaction energy: 12.7 ± 0.7 kcal/mol

Reactant: CO[C@@](C)(C(C)C)[C@@H](O)F
Product: COC(C)C(C)C.O=CF
Barrier: 91.6 ± 0.7 kcal/mol
Reaction energy: 9.9 ± 0.7 kcal/mol

Reactant: CO[C@@](C)(C(C)C)[C@@H](O)F
Product: C.COC(=C(C)C)C(O)F
Barrier: 120.6 ± 0.7 kcal/mol
Reaction energy: 19.6 ± 0.7 kcal/mol


Reactant: CC1(C)[C@@H](Br)C[C@@]1(C)F
Product: Br.CC1(C)C=CC1(C)F
Barrier: 61.1 ± 0.7 kcal/mol
Reaction energy: 27.8 ± 0.7 kcal/mol

Reactant: CC1(C)[C@@H](Br)C[C@@]1(C)F
Product: CC1=CC(Br)C1(C)C.F
Barrier: 62.2 ± 0.6 kcal/mol
Reaction energy: 18.7 ± 0.6 kcal/mol


Reactant: CC1OCC(=S)CC1=O
Product: CC1OCC(S)=CC1=O
Barrier: 57.0 ± 0.6 kcal/mol
Reaction energy: -2.4 ± 0.6 kcal/mol

Reactant: CC1OCC(=S)CC1=O
Product: CC1OC=C(S)CC1=O
Barrier: 60.8 ± 0.6 kcal/mol
Reaction energy: -0.5 ± 0.6 kcal/mol

Reactant: CC1OCC(=S)CC1=O
Product: CC1=C([O-])CC(=[SH+])CO1
Barrier: 61.0 ± 2.1 kcal/mol
Reaction energy: 42.5 ± 2.1 kcal/mol

Reactant: CC1OCC(=S)CC1=O
Product: O=C1C[C@@]2(S)CO[C@@H]1C2
Barrier: 67.2 ± 0.6 kcal/mol
Reaction energy: -3.6 ± 0.6 kcal/mol

Reactant: CC1OCC(=S)CC1=O
Product: C=C(S)COC(C)=C=O
Barrier: 67.5 ± 0.6 kcal/mol
Reaction energy: 36.9 ± 0.6 kcal/mol

Reactant: CC1OCC(=S)CC1=O
Product: CC1OC=C([S-])CC1=[OH+]
Barrier: 69.2 ± 0.6 kcal/mol
Reaction energy: 46.5 ± 2.1 kcal/mol

Reactant: CC1OCC(=S)CC1=O
Product: C=CC(=O)CC(=S)CO
Barrier: 73.2 ± 0.6 kcal/mol
Reaction energy: 11.4 ± 0.6 kcal/mol

Reactant: CC1OCC(=S)CC1=O
Product: CC1=C(O)CC(=S)CO1
Barrier: 77.4 ± 0.6 kcal/mol
Reaction energy: 10.4 ± 0.6 kcal/mol


Reactant: NOC(O)CF.S=C(Br)C1CS1
Product: Br.NO[C@@H](CF)OC(=S)[C@@H]1CS1
Barrier: 28.2 ± 0.8 kcal/mol
Reaction energy: -4.6 ± 0.8 kcal/mol


Reactant: C/C(O)=C1\CO1.C=C(C)CPC
Product: CPCC(C)(C)C1(C(C)=O)CO1
Barrier: 26.5 ± 0.9 kcal/mol
Reaction energy: -44.5 ± 0.8 kcal/mol